Computed reactions, easiest found (gas phase, electronic energies; products apart; from a machine-learned potential)

C/C=C\SSC

| product | reaction energy (kcal/mol) | barrier (kcal/mol) | kind |
|---|---|---|---|
| C=S.CCC=S | +31.9 ± 0.4 | 44.1 ± 0.4 |  |
| C=CC=S.CS | +26.1 ± 0.4 | 51.3 ± 0.5 | loss of methanethiol |
| CSC(C)C=S | +3.6 ± 0.4 | 51.8 ± 2.0 | [1,3] shift of a group |
| CC=C=S.CS | +29.2 ± 0.4 | 79.5 ± 0.4 | loss of methanethiol |

* * *

C=CC1CSCS1

| product | reaction energy (kcal/mol) | barrier (kcal/mol) | kind |
|---|---|---|---|
| C/C=C\CSC=S | +8.0 ± 0.5 | 41.9 ± 0.5 |  |
| C/C=C/CSC=S | +7.9 ± 0.5 | 57.9 ± 0.6 |  |
| C1=CCSC1.C=S | +25.5 ± 0.5 | 60.4 ± 0.5 |  |
| C=CC1CS[S+]1[CH2-] | +44.0 ± 0.5 | 69.8 ± 2.1 | [1,2] shift of a group |
| C=CC(=C)SCS | +15.7 ± 0.5 | 73.6 ± 0.5 |  |
| C1SS1.C=CC=C | +32.9 ± 0.5 | 74.6 ± 2.1 | loss of butadiene |
| C1C[C@@H]2S[C@@H]2CS1 | -4.7 ± 0.5 | 79.5 ± 2.1 |  |
| C=C=CCSCS | +30.8 ± 0.5 | 93.0 ± 0.5 |  |